Computed activation energies (gas phase, no zero-point energy; relative to separate molecules; closed-shell steps only; machine-learned potential)

reactant: CBC[C@:1](Br)([CH3:2])[C@H:3](C)C=[O:4]
product: C/[CH:3]=C\[OH:4].CBC[C:1](Br)=[CH2:2]
bonds: broken C1-C3, C2-H5; formed O4-H5
barrier: 64.6 ± 0.7 kcal/mol

reactant: CBC[C@@](C)(Br)[C@H:1]([CH3:2])[CH:3]=O
product: CBCC(C)(Br)[CH:1]=[CH2:2].O=[CH2:3]
bonds: broken C1-C3, C2-H4; formed C3-H4
barrier: 79.4 ± 0.7 kcal/mol

reactant: CCCC(C)([OH:1])[C:2](O)=[O:3]
product: CCCC1(C)[O:1][C:2]1(O)[OH:3]
bonds: broken O1-H4; formed O1-C2, O3-H4
barrier: 56.4 ± 0.4 kcal/mol

reactant: CCC[C:1](C)([OH:2])[C:3](=O)[OH:4]
product: CCC[C:1](C)=[O:2].[O+]#[C-:3].[OH2:4]
bonds: broken C1-C3, O2-H5, C3-O4; formed O4-H5
barrier: 57.6 ± 0.4 kcal/mol

reactant: CC[CH2:1][C:2](C)(C(=O)O)[OH:3]
product: CC/[CH:1]=[C:2](/C)C(=O)O.[OH2:3]
bonds: broken C1-H4, C2-O3; formed O3-H4
barrier: 77.2 ± 0.4 kcal/mol

reactant: CC[CH2:1][C:2](C)(C(=O)O)[OH:3]
product: CC[CH3:1].C[C:2](C(=O)O)=[O:3]
bonds: broken C1-C2, O3-H4; formed C1-H4
barrier: 95.2 ± 0.4 kcal/mol

reactant: C[C:1](=[NH:2])[B:3](O)C#N
product: C[C:1][NH:2][B:3](O)C#N
bonds: broken C1-B3; formed N2-B3
barrier: 30.5 ± 0.5 kcal/mol

reactant: O[B:3](C#[N:4])C([CH3:1])=[NH:2]
product: O[B-:3]1(C#[NH+:4])C(=[CH2:1])[NH:2]1
bonds: broken C1-H5; formed N2-B3, N4-H5
barrier: 77.2 ± 0.5 kcal/mol

reactant: CC(=[NH:1])[B:2](O)C#[N:3]
product: CC1=[N:1][B-:2]1(O)C#[NH+:3]
bonds: broken N1-H4; formed N1-B2, N3-H4
barrier: 86.3 ± 0.5 kcal/mol

reactant: N#CB(O)[C:2]([CH3:1])=[NH:3]
product: N#CB(O)[C:2]#[N:3].[CH4:1]
bonds: broken C1-C2, N3-H4; formed C1-H4
barrier: 103.4 ± 0.5 kcal/mol

reactant: C/C=N/C(/N=C\F)/[CH:1]=C/[SH:2]
product: C/C=N/C(/N=C\F)[CH2:1]C=[S:2]
bonds: broken S2-H3; formed C1-H3
barrier: 58.5 ± 0.7 kcal/mol

reactant: C/C=N/[CH:1](/N=C\F)/[CH:2]=[CH:3]/S
product: C/C=N/[C@@:1]1(/N=C\F)[CH2:2][C@H:3]1S
bonds: broken C1-H4; formed C1-C3, C2-H4
barrier: 60.3 ± 0.8 kcal/mol

reactant: C/[CH:1]=N/[CH:2](/N=C\F)/[CH:3]=[CH:4]/S
product: C[C@@H:1]1N=[C:2](/N=C\F)[CH2:3][C@@H:4]1S
bonds: broken C2-H5; formed C1-C4, C3-H5
barrier: 63.5 ± 0.7 kcal/mol

reactant: N[NH:1][C:2](=O)[Cl:3]
product: N[N:1]=[C:2]=O.[ClH:3]
bonds: broken N1-H4, C2-Cl3; formed Cl3-H4
barrier: 43.0 ± 0.4 kcal/mol

reactant: N[NH:1]C(Cl)=[O:2]
product: N/[N:1]=C(\Cl)[OH:2]
bonds: broken N1-H3; formed O2-H3
barrier: 55.4 ± 0.3 kcal/mol

reactant: Cl[C:2](N[NH2:1])=[O:3]
product: Cl[C:2]1([OH:3])N[NH:1]1
bonds: broken N1-H4; formed N1-C2, O3-H4
barrier: 80.2 ± 0.4 kcal/mol

reactant: O=[C:3]([NH:2][NH2:1])[Cl:4]
product: O=[C:3]=[NH:2].[NH2:1][Cl:4]
bonds: broken N1-N2, C3-Cl4; formed N1-Cl4
barrier: 92.1 ± 2.0 kcal/mol

reactant: C#COC[C:1](C)([NH2:2])[OH:3]
product: C#COC[C:1](C)=[O:3].[NH3:2]
bonds: broken C1-N2, O3-H4; formed N2-H4
barrier: 40.2 ± 0.6 kcal/mol

reactant: CC(N)(CO[C:2]#[CH:1])[OH:3]
product: CC1(N)CO[C:2](=[CH2:1])[O:3]1
bonds: broken O3-H4; formed C1-H4, C2-O3
barrier: 52.2 ± 0.6 kcal/mol

reactant: C#COC[C:1](C)([NH2:2])[OH:3]
product: C#COC[C:1](C)=[NH:2].[OH2:3]
bonds: broken C1-O3, N2-H4; formed O3-H4
barrier: 57.3 ± 0.6 kcal/mol

reactant: CC(N)(COC#[CH:1])[OH:2]
product: CC1(N)CO[C][CH2:1][O:2]1
bonds: broken O2-H3; formed C1-O2, C1-H3
barrier: 64.3 ± 0.6 kcal/mol

reactant: NC(O)(CO[C:2]#[CH:1])[CH3:3]
product: NC1(O)CO[C:2](=[CH2:1])[CH2:3]1
bonds: broken C3-H4; formed C1-H4, C2-C3
barrier: 78.7 ± 0.6 kcal/mol

reactant: C[C@H](C[CH:2]=[NH:3])[C@@H](C)[OH:1]
product: C[C@@H]1C[C@@H:2]([NH2:3])[O:1][C@@H]1C
bonds: broken O1-H4; formed O1-C2, N3-H4
barrier: 46.3 ± 0.6 kcal/mol

reactant: C[C@@H](O)[C@H:1]([CH3:2])[CH2:3]C=[NH:4]
product: C(=[CH2:3])[NH2:4].CC(O)[CH:1]=[CH2:2]
bonds: broken C1-C3, C2-H5; formed N4-H5
barrier: 64.4 ± 0.6 kcal/mol

reactant: C[C@H](CC=N)[C@@H:2]([CH3:1])[OH:3]
product: CC(CC=N)[CH:2]=[CH2:1].[OH2:3]
bonds: broken C1-H4, C2-O3; formed O3-H4
barrier: 70.6 ± 0.6 kcal/mol

reactant: C[C@@H:1]([OH:2])[C@H:3](C)CC=N
product: C/[CH:1]=[C:3](/C)CC=N.[OH2:2]
bonds: broken C1-O2, C3-H4; formed O2-H4
barrier: 72.0 ± 0.6 kcal/mol

reactant: C[C@@H:1]([OH:2])[C@H:3](C)CC=N
product: C[CH2:3]CC=N.C[CH:1]=[O:2]
bonds: broken C1-C3, O2-H4; formed C3-H4
barrier: 93.0 ± 0.6 kcal/mol

reactant: C/[N:2]=N\C=[O:3].C[CH2:1]N1CC1F
product: C[C@@H:1](N1C[C@H]1F)[N:2](C)/N=C\[OH:3]
bonds: broken C1-H4; formed C1-N2, H4-O3
barrier: 47.0 ± 0.8 kcal/mol

reactant: C/[N:2]=N\C=[O:3].CCN1C[CH:1]1F
product: CCN1C[C:1]1(F)[N:2](C)/N=C\[OH:3]
bonds: broken C1-H4; formed C1-N2, H4-O3
barrier: 48.0 ± 0.8 kcal/mol

reactant: C1=C[CH:4]=C[C:3]12S[C:2]2=[CH2:1]
product: C1=C[CH2:4]C=[C:3]1S[C:2]#[CH:1]
bonds: broken C1-H5, C2-C3; formed C4-H5
barrier: 60.2 ± 0.6 kcal/mol

reactant: C1=CC2(C=C1)[C:2](=[CH2:1])[S:3]2
product: C1=CC([C:2]#[CH:1])([SH:3])C=C1
bonds: broken C1-H4, C2-S3; formed S3-H4
barrier: 75.0 ± 0.6 kcal/mol

reactant: CC1([CH:1]=[O:2])CON1C[OH:3]
product: C[C@]12CON1C[O:3][C@H:1]2[OH:2]
bonds: broken O3-H4; formed C1-O3, O2-H4
barrier: 37.3 ± 0.6 kcal/mol

reactant: C[C:1]1(C=O)[CH2:2][O:3][N:4]1CO
product: C/[C:1](C=O)=[N:4]/CO.[CH2:2]=[O:3]
bonds: broken C1-C2, O3-N4
barrier: 40.8 ± 2.1 kcal/mol

reactant: CC1(C=O)CO[N:1]1[CH2:2][OH:3]
product: CC1(C=O)CO[NH:1]1.[CH2:2]=[O:3]
bonds: broken N1-C2, O3-H4; formed N1-H4
barrier: 46.7 ± 0.6 kcal/mol

reactant: C[C:1]1(C=[O:2])CO[N:3]1[CH2:4]O
product: C/[C:1](=C\[OH:2])CO/[N:3]=[CH:4]/O
bonds: broken C1-N3, C4-H5; formed O2-H5
barrier: 57.1 ± 0.7 kcal/mol

reactant: C[C:1]1(C=[O:2])CO[N:3]1[CH2:4]O
product: C/[C:1](=C\[OH:2])CO/[N:3]=[CH:4]\O
bonds: broken C1-N3, C4-H5; formed O2-H5
barrier: 62.7 ± 0.6 kcal/mol

reactant: NC(C(O)=[CH2:3])=[O:4].O=[C:1]=[C:2]1C2SN21
product: NC1=C(O)[CH2:3][C@@:2]2([C@H]3SN32)[C:1](=O)[O:4]1
bonds: formed C1-O4, C2-C3
barrier: 23.1 ± 0.9 kcal/mol

reactant: CC([C:2](C#N)=[CH2:1])/[C:3](C)=[CH:4]/C
product: C[C@@H]1[C@@:2]2(C#N)[CH2:1][C@H:4](C)[C@@:3]12C
bonds: formed C1-C4, C2-C3
barrier: 67.1 ± 2.1 kcal/mol

reactant: CC(C(C#N)=[CH2:1])/[C:2](C)=[CH:3]/C
product: C[C@@H]1C(C#N)=[CH:1][C@@H:3](C)[C@@H:2]1C
bonds: broken C1-H4; formed C1-C3, C2-H4
barrier: 100.8 ± 0.7 kcal/mol